Loss of propene: 12 computed examples (gas phase, electronic energies; products apart, ions in contact; closed-shell steps only; from a machine-learned potential)

reaction energy in kcal/mol
CNPC(C)CN → C=CC.CNPN: 8.4 ± 0.5
CCCOCN(C)S → C=CC.CN(S)CO: 14.8 ± 0.6
C=CCC(O)(NCC)C(C)=O → C=CC.CCNC(=O)C(C)=O: -3.5 ± 0.8
CCCC(=O)C(=O)C(C)(N)O → C=CC.CC(N)(O)C(=O)C=O: 33.8 ± 0.8
CCCC(C)(N=S)OC → C=CC.CO/C(C)=N/S: -3.0 ± 2.1
C=CC/C=C/P → C#CP.C=CC: 33.2 ± 0.4
C/N=N/CC(C)P → C/N=N\P.C=CC: 28.8 ± 0.5
CC=C=C(C(C)C)[SiH](C)C → C=CC.CCC#C[SiH](C)C: 19.3 ± 0.7
C=CCC(=N)NCC=S → C=CC.N#CNCC=S: 24.0 ± 0.6
C=CC(OC(C)=N)C(C)C → C/C=C\OC(C)=N.C=CC: 23.6 ± 0.7
C=CCC(=N)NCC=S → C=CC.N=C=NCC=S: 27.3 ± 0.6
CC(C)CC#[NH+] → C=C=[NH2+].C=CC: 32.7 ± 0.4